Isomers by computed energy, eV (gas phase, no zero-point energy; best shapes found)

N=CC1=NCCC1=O < N#CC1=C(O)CCN1 < N=C=C1NCCC1=O < O=C1CCNC12C=N2
0.00, 0.03 ± 0.02, 0.72 ± 0.02, 1.30 ± 0.02

CS/C(C=O)=C/CO[SiH2]O < CSC1=CCOC1(O)[SiH2]O < CS/C(=C/C=O)C(O)[SiH2]O < CSC1=CCOOC1[SiH2]O
0.00, 0.94 ± 0.03, 0.97 ± 0.03, 3.43 ± 0.03

CCCO/C(=C(\F)S)[SiH](C)F < CCCO[Si@H](C)[C@H](F)C(F)=S < C[SiH2][C@]1(F)OC[C@@H](C)[C@]1(F)S < CCCOC(F)([SiH2]C)C(F)=S
0.00, 0.38 ± 0.03, 1.38 ± 0.03, 1.94 ± 0.03

C=CSCC(C)=O < C/C(=C/S)CC=O < C[C@]12CS[C@H](C1)O2 < CC1(CC=S)CO1 < CC1(CS)C=CO1 < CC1(O)C[C]SC1 < C[C@]12[CH-][C@H]([OH+]1)SC2
0.00, 0.06 ± 0.02, 0.35 ± 0.02, 0.94 ± 0.02, 1.00 ± 0.02, 1.40 ± 0.02, 3.65 ± 0.02

C=C(Cl)[Si](C)(Cl)CC < CC[Si](C)(Cl)/C=C\Cl < C[Si@]1(Cl)CC[C@H]1CCl
0.00, 0.03 ± 0.02, 0.11 ± 0.02

N=CN[SiH3] < NC1N[SiH2]1 < [NH-]/[NH+]=C\[SiH3] < [SiH3]C1NN1
0.00, 1.39 ± 0.01, 2.64 ± 0.01, 2.67 ± 0.01